Substituent effects on [R]C=C with methylamine (addition), calculated (gas phase, no zero-point energy; relative to separate molecules; closed-shell steps only; lowest routes found)

R = 2-thienyl: C=Cc1cccs1.CN → CNCCc1cccs1

| R | barrier (kJ/mol) | reaction energy (kJ/mol) |
|---|---|---|
| 2-thienyl | 193 ± 3 | -65 ± 3 |
| methylthio | 198 ± 2 | -67 ± 2 |
| H | 206 ± 1 | -87 ± 1 |
| cyclopropyl | 219 ± 2 | -74 ± 2 |
| methoxy | 239 ± 2 | -51 ± 2 |